Easiest reactions found, calculated (gas phase, electronic energies; products apart; ±1.5 kJ/mol)

CC(C)(O)C(O)(O)CO
1. CC(C)(O)C(=O)CO.O; barrier 185 kJ/mol, ΔE 41 kJ/mol
2. C=C(C)C(O)(O)CO.O; barrier 282 kJ/mol, ΔE 70 kJ/mol
3. CC(C)(O)/C(O)=C/O.O; barrier 299 kJ/mol, ΔE 76 kJ/mol
4. CC(C)(O)C(O)(O)C=O.[H][H]; barrier 395 kJ/mol, ΔE 118 kJ/mol